Loss of ethane: 12 computed examples (gas phase, electronic energies; products apart; closed-shell steps only; from a machine-learned potential)

(barrier, reaction energy; kcal/mol)
C=C=C(O)C(O)CC → C=C=C(O)C=O.CC: 85.2 ± 0.3, +8.7 ± 0.3
CCC(C)(CC)P(C)N → C=C(CC)P(C)N.CC: 88.9 ± 2.1, +18.8 ± 0.6
CC[C@]1(O)CC[C@@H](O)[C@@H]1C → CC.C[C@@H]1C(=O)CC[C@H]1O: 89.4 ± 0.4, +10.0 ± 0.4
C=C(CC)C(N)=C=C(F)CC → C=C(CC)C(=N)C#CF.CC: 93.8 ± 0.8, +40.9 ± 0.8
CCC(C)(CCP)NC → C/N=C(/C)CCP.CC: 100.7 ± 0.6, +13.9 ± 0.6
CCC(C)(CC)C[SiH3] → CC.CC/C(C)=C\[SiH3]: 101.2 ± 0.6, +19.3 ± 0.6
CCC(CN)N/C=N/C → C/N=C/N=C\CN.CC: 103.3 ± 0.6, +26.6 ± 0.6
CCC1NCC/C1=N\C → C/N=C1/C=NCC1.CC: 104.0 ± 0.6, +13.4 ± 0.6
C=CCC(C=S)(CC)NC → C=CC/C(C=S)=N/C.CC: 104.1 ± 0.7, +17.2 ± 0.7
CCC(C)(CC)C[SiH3] → C=C(CC)C[SiH3].CC: 111.0 ± 0.6, +20.1 ± 0.6
C=C(C/C(C)=C(\N)CC)SC → C=C(CC(C)=C=N)SC.CC: 111.0 ± 0.8, +30.3 ± 0.8
C=NC(C)(CC)NCO → C=NC(=C)NCO.CC: 117.4 ± 0.6, +21.6 ± 0.6